Calculated reactions, lowest barriers found (gas phase, no zero-point energy; products apart; closed-shell steps only; machine-learned potential, ±0.02 eV)

# C#CSCC1(O)NN1

| product | reaction energy (eV) | barrier (eV) | kind |
|---|---|---|---|
| C#CSCC(=O)NN | -1.26 | 1.85 |  |
| C=C1OC2(CS1)NN2 | -1.14 | 2.47 |  |
| [C]1COC2(CS1)NN2 | 0.67 | 2.48 |  |
| C#CSCC1=NN1.O | 1.23 | 2.89 | loss of water |